[1,3] shift of a group, calculated barrier (gas phase, no zero-point energy; closed-shell steps only)

barrier in kcal/mol
BNC(=O)[C@@H]1N(CC)[Si@@H]1F → BNC1=CN(CC)[SiH](F)O1: 13.0 ± 0.7
O=C=C1OCCSC1Cl → O=C(Cl)C1=CSCCO1: 21.3 ± 0.6
CN1C(=C=S)C12BC2 → C/N=C1\C(=S)C12BC2: 23.5 ± 2.1
OC1C=C(Cl)ON1 → O=C(Cl)[C@@H]1N[C@@H]1O: 31.7 ± 2.1
F[C@@]1(SP)C[C@@H]2CCOC1=N2 → O=C1N2CC[C@H]2C[C@@]1(F)SP: 31.9 ± 0.8
C#CC1(N)CO1 → NC1=C=COC1: 42.9 ± 0.4
C=C=C(C)C1(O)CN1 → C=C1NCC(O)=C1C: 45.8 ± 0.6
C=C(C)OC(=N)N → C=C(C)NC(N)=O: 46.9 ± 0.5
CO/C(Cl)=C(/Cl)C=C(C)C → CC(C)=CC(C)(Cl)C(=O)Cl: 49.2 ± 2.1
C=NSC(C(=C)O)=C1CC1 → C=NC1(C(=S)C(=C)O)CC1: 52.8 ± 0.7
N#CC12[SiH2][BH-]3[NH2+]C1(Br)C32 → BrC12[NH2+][BH-]3[SiH2]N=C=C1C32: 53.5 ± 0.7
CC#CC(C)(N)N → CC(N)=C=C(C)N: 57.0 ± 0.5
C=CC1=C(CC)CCO1 → C=CC(=O)C1(CC)CC1: 61.8 ± 0.4
CCO/C(=C\Br)OC → CCC(Br)C(=O)OC: 65.8 ± 0.6
CCC=C=C(O)SC → CC/C=C(\C)C(O)=S: 66.7 ± 0.6